[3,3] sigmatropic shift, calculated reaction energy (gas phase, electronic energies; closed-shell steps only; machine-learned potential, ±0.03 eV)

(reaction energy; eV)
- C=C=C=NNC=C → C=C(C#N)CC=N: -2.78
- C=C(O)C(=C)SC#CCl → C=C=C(O)CC(Cl)=C=S: -0.10
- N#CC(CO)OC#CC(=O)F → O=C=C(N=C=CCO)C(=O)F: -0.80
- CC1=C(OCC2=CC2)C1O → C=C1C[C@H]1[C@@]1(C)C(=O)[C@H]1O: -1.57
- CC1=C(OCC2=CC2)C1O → C=C1C[C@H]1[C@]1(C)C(=O)[C@H]1O: -1.58
- C#COCC(=O)C#CN → C=C(C#CN)OC=C=O: -0.47
- CC1=CC1(N)CC(=O)Br → C=C(Br)OC1C(C)=C1N: 0.92
- N#COC(Cl)=C=NC1=CC1 → O=C=NN(C#CCl)C1=CC1: 0.53
- CC(=O)OC1C=CCNC1=O → CC(=O)OC1C=CC(=O)NC1: -0.14
- C=NON(CF)C(C)=O → C/C(=N\CF)OCN=O: -0.23
- CC12CC=C=C(C1)OC2=O → C[C@]12CC#C[C@H](C1)OC2=O: -0.13
- S=C1CCN=C1Br → C=NC1(Br)SC1=C: 1.47